Computed reactions, easiest found (gas phase, electronic energies; reactants and products apart; closed-shell steps only; from a machine-learned potential)

reactant: C=CC(=C=CN)/C(C)=C/O
product: C=CC1=C(C)C(O)/C1=C/N
barrier: 27.3 ± 0.7 kcal/mol
reaction energy: -9.4 ± 0.7 kcal/mol

reactant: C=CC(=C=CN)/C(C)=C/O
product: C=CC1=C(C)C(O)/C1=C\N
barrier: 28.3 ± 0.7 kcal/mol
reaction energy: -11.6 ± 0.7 kcal/mol


reactant: CC1=C(S)PC1.CCC1C=NC1
product: CC[C@H]1CN[C@@H]1[C@@]1(C)CPC1=S
barrier: 6.1 ± 0.8 kcal/mol
reaction energy: -25.0 ± 0.8 kcal/mol


reactant: C=C/C=C(/N)CO
product: C/C=C\C(N)=C\O
barrier: 35.8 ± 0.5 kcal/mol
reaction energy: -1.1 ± 0.5 kcal/mol

reactant: C=C/C=C(/N)CO
product: NC1(CO)C=CC1
barrier: 39.9 ± 0.5 kcal/mol
reaction energy: 13.0 ± 0.5 kcal/mol

reactant: C=C/C=C(/N)CO
product: C=CCC1(N)CO1
barrier: 53.4 ± 0.5 kcal/mol
reaction energy: 13.2 ± 0.5 kcal/mol

reactant: C=C/C=C(/N)CO
product: C=CCC(=N)CO
barrier: 64.7 ± 0.5 kcal/mol
reaction energy: -1.2 ± 0.5 kcal/mol

reactant: C=C/C=C(/N)CO
product: C=C[C@H]1[C@@H](N)[C@@H]1O
barrier: 76.3 ± 0.6 kcal/mol
reaction energy: 15.6 ± 0.5 kcal/mol

reactant: C=C/C=C(/N)CO
product: C=C/C=C\N.C=O
barrier: 80.8 ± 2.1 kcal/mol
reaction energy: 21.4 ± 0.5 kcal/mol


reactant: C=COC=C=S.COC1CN1F
product: C=CO[C@H](C(F)=S)N1C[C@H]1OC
barrier: 40.7 ± 2.2 kcal/mol
reaction energy: -75.4 ± 0.8 kcal/mol


reactant: C=C1CCCC1(C)C#N
product: C[C@]12CCC[C@@]1(C#N)C2
barrier: 80.2 ± 2.1 kcal/mol
reaction energy: 0.8 ± 0.6 kcal/mol

reactant: C=C1CCCC1(C)C#N
product: C#CCCCC(C)=C=N
barrier: 80.6 ± 0.6 kcal/mol
reaction energy: 55.6 ± 0.6 kcal/mol

reactant: C=C1CCCC1(C)C#N
product: C=CCC(=C)C(C)=C=N
barrier: 84.8 ± 0.6 kcal/mol
reaction energy: 38.8 ± 0.6 kcal/mol

reactant: C=C1CCCC1(C)C#N
product: C=CC(C)(C#N)C(=C)C
barrier: 85.2 ± 2.1 kcal/mol
reaction energy: 18.1 ± 0.6 kcal/mol

reactant: C=C1CCCC1(C)C#N
product: C=C1C[C@H]2C[C@]1(C)[C]N2
barrier: 94.2 ± 0.7 kcal/mol
reaction energy: 42.8 ± 0.6 kcal/mol

reactant: C=C1CCCC1(C)C#N
product: CC12CCCC1=CC2=N
barrier: 110.7 ± 0.7 kcal/mol
reaction energy: 30.9 ± 0.6 kcal/mol


reactant: CCC(Cl)(OC)C(C)(C)C
product: C/C=C(/OC)C(C)(C)C.Cl
barrier: 31.7 ± 0.7 kcal/mol
reaction energy: 20.3 ± 0.7 kcal/mol

reactant: CCC(Cl)(OC)C(C)(C)C
product: CCC(C)(OC)C(C)(C)Cl
barrier: 60.7 ± 0.7 kcal/mol
reaction energy: 2.8 ± 0.7 kcal/mol

reactant: CCC(Cl)(OC)C(C)(C)C
product: C=O.CCC(Cl)C(C)(C)C
barrier: 84.4 ± 2.1 kcal/mol
reaction energy: 10.7 ± 0.7 kcal/mol